Lowest calculated barriers found (gas phase, no zero-point energy; ±3 kJ/mol)

reactant: N=C1OC2COC2=C1O
product: [NH2+]=C1OC2COC2=C1[O-]
barrier: 90 kJ/mol
reaction energy: +50 kJ/mol

reactant: N=C1OC2COC2=C1O
product: N=C1O[C@H]2CC(=O)[C@@]12O
barrier: 157 kJ/mol
reaction energy: -64 kJ/mol

reactant: N=C1OC2COC2=C1O
product: C=COC(=N)C(O)=C=O
barrier: 170 kJ/mol
reaction energy: -38 kJ/mol

reactant: N=C1OC2COC2=C1O
product: O=C1NC1(O)C1=CCO1
barrier: 196 kJ/mol
reaction energy: +69 kJ/mol